Calculated relative energies of isomers, kcal/mol (electronic energies, gas phase; best shapes found; ±0.6 kcal/mol)

CC1=CC(C)(Cl)OCC1  0.0
CC1=C(C(C)Cl)OCC1  6.7
CC(Cl)=C=C(C)CCO  31.4

---

C/C(Cl)=N\C1=NCCC1  0.0
C=C(Cl)/N=C1/CCCN1  1.1
C=C(Cl)NC1=CCCN1  16.8
ClC1=NC2(CCCN2)C1  17.7

---

CN(C(=N)Br)C1C=NC1  0.0
CN1[C@H](Br)NN2C=C[C@H]21  22.0
C/N=C(\Br)NN1C=CC1  27.1

---

CCC#CC(=C=O)CC  0.0
CCC(=C=C1CC1)C=O  13.4
CC=C=C1C(=O)C1CC  27.1